Easiest reactions found, calculated (gas phase, no zero-point energy; relative to separate molecules; closed-shell steps only)

# CC1(C(=C=O)OBr)C(=O)N1O
* CC1=C(OBr)C(=O)N(O)C1=O, activation energy 6.0 ± 2.1 kcal/mol   ΔE -66.3 ± 0.8 kcal/mol
* CC1(C(=O)Br)C(=O)C(=O)N1O, activation energy 8.3 ± 2.2 kcal/mol   ΔE -82.2 ± 0.8 kcal/mol
* CC1=C(OBr)C(=O)O/C1=N/O, activation energy 10.8 ± 2.1 kcal/mol   ΔE -61.2 ± 0.8 kcal/mol


# C[BH-](C)C(Cl)[N+]#N
* CB(C)C(Cl)[NH+]=[N-], activation energy 28.8 ± 0.5 kcal/mol   ΔE 0.9 ± 0.5 kcal/mol
* CBC(Cl)[N+](C)=[N-], activation energy 36.7 ± 0.5 kcal/mol   ΔE 17.1 ± 0.5 kcal/mol


# CNC(=S)CCl.CNNC(C)=S
* C=C(NNC)SC(S)(CCl)NC, activation energy 44.1 ± 0.8 kcal/mol   ΔE 22.2 ± 0.9 kcal/mol